Easiest reactions found, calculated (gas phase, no zero-point energy; reactants and products apart; machine-learned potential, ±0.8 kcal/mol)

NC1(Cl)OCP1.O=C1CC(=O)C1

| product | barrier (kcal/mol) | reaction energy (kcal/mol) | kind |
|---|---|---|---|
| NC1(Cl)OC[PH]12OC21CC(=O)C1 | 16.3 | 4.7 | [2+1] cycloaddition |
| O=C1CC(O)(NC2(Cl)OCP2)C1 | 36.2 | -12.4 | addition |

C1=CSC=NO1.CC(=O)C(S)Cl

| product | barrier (kcal/mol) | reaction energy (kcal/mol) | kind |
|---|---|---|---|
| C/C(OC1CSC=NO1)=C(/S)Cl | 37.8 | -11.5 | addition |
| C=C(O[C@@H]1CSC=NO1)[C@H](S)Cl | 42.5 | -8.1 | addition |

CC(=O)NC(O)C(=O)CC(N)=O

| product | barrier (kcal/mol) | reaction energy (kcal/mol) | kind |
|---|---|---|---|
| CC1=N[C@@H](O)[C@](O)(CC(N)=O)O1 | 48.8 | 4.4 |  |
| CC(=O)NC1OC(=O)CC1=O.N | 49.2 | 14.5 | loss of ammonia |
| C=C1N[C@@H](O)[C@](O)(CC(N)=O)O1 | 56.2 | 16.9 |  |